Calculated barriers (gas phase, electronic energies; relative to separate molecules; closed-shell steps only)

Reactions of C/C(N)=C1\CNOC1=N

| product | barrier (kcal/mol) | kind |
|---|---|---|
| CC(=N)C1=C(N)ONC1 | 13 ± 1 | [1,5] hydrogen shift |
| CC(=N)C1(C(N)=O)CN1 | 49 ± 2 |  |
| C/C(N)=C(/C#N)CNO | 72 ± 1 |  |
| C=NOC(=N)/C=C(/C)N | 102 ± 2 |  |

Reactions of C=C=C(NC)OC(N)C(=O)Cl

| product | barrier (kcal/mol) | kind |
|---|---|---|
| C=CC(=O)NC.N=CC(=O)Cl | 23 ± 1 |  |
| C=C(O/C(Cl)=C/N)C(=O)NC | 29 ± 1 | [3,3] sigmatropic shift |
| C=C=C([O-])NC.[NH2+]=CC(=O)Cl | 34 ± 2 | dissociation |
| C=C/C(=N/C)OC(N)C(=O)Cl | 50 ± 1 | [1,3] hydrogen shift |

Reactions of CC1=C/C(=C/N)O1

| product | barrier (kcal/mol) | kind |
|---|---|---|
| CC(=O)C=C=CN | 30 ± 1 | ring opening |
| CC1C=C(C=N)O1 | 71 ± 1 | [1,5] hydrogen shift |
| C=C1C=C(CN)O1 | 81 ± 1 | [1,5] hydrogen shift |

Reactions of C[C@@]1(F)O[C@H]1CON

| product | barrier (kcal/mol) | kind |
|---|---|---|
| CC(F)C(=O)CON | 69 ± 2 |  |

Reactions of C=C(Cl)C(N)(S)/C(C)=C\C

| product | barrier (kcal/mol) | kind |
|---|---|---|
| C=C(Cl)C([NH3+])([S-])/C(C)=C\C | 31 ± 1 | [1,3] hydrogen shift |

Reactions of C=C1NC1=O.CC1(S)CC1=O

| product | barrier (kcal/mol) | kind |
|---|---|---|
| C=C1C(=O)N1C(=O)C(C)(C)S | 35 ± 1 |  |

Reactions of CCOC1=NC1.ClC1=COPC1

| product | barrier (kcal/mol) | kind |
|---|---|---|
| CCO[C@@]1([C@@H]2OPC=C2Cl)CN1 | 35 ± 1 | addition |

Reactions of CC(C)N1SSCC1(C)S

| product | barrier (kcal/mol) | kind |
|---|---|---|
| CC(C)[NH+]1SSCC1(C)[S-] | 28 ± 1 | [1,3] hydrogen shift |
| CC(C)N(S)C(C)(S)C=S | 65 ± 2 |  |
| C=CC.CC1(S)CSSN1 | 73 ± 1 | loss of propene |
| CC(C)N1SSCC1CS | 78 ± 1 |  |

Reactions of SC1=N[SiH2]OC(Cl)(Cl)O1

| product | barrier (kcal/mol) | kind |
|---|---|---|
| OC(Cl)(Cl)O[SiH2]N=C=S | 30 ± 1 |  |
| S=C1N[SiH2]OC(Cl)(Cl)O1 | 31 ± 1 | [1,3] hydrogen shift |

Reactions of CC(Br)SC=S.CP(S)CF

| product | barrier (kcal/mol) | kind |
|---|---|---|
| CC(S)Br.CP(CF)SC=S | 40 ± 1 |  |

Reactions of CC(=O)C#CSC(C)N

| product | barrier (kcal/mol) | kind |
|---|---|---|
| C=CN.CC(=O)C=C=S | 31 ± 1 |  |

Reactions of COCC1C=COC1=[NH2+]

| product | barrier (kcal/mol) | kind |
|---|---|---|
| COC/C(C=[NH2+])=C/C=O | 41 ± 1 |  |
| C=[O+]C[C@@H]1C=CO[C@H]1N | 54 ± 1 | [1,5] hydrogen shift |
| CO[C@@H]1[C@H]2COC(=[NH2+])[C@H]21 | 74 ± 1 |  |
| C=O.C[NH2+]c1ccco1 | 83 ± 1 | loss of formaldehyde |
| CO/C=C\C1COC1=[NH2+] | 86 ± 1 |  |